Dissociation: 6 computed examples (gas phase, electronic energies; products in contact; from a machine-learned potential)

reaction energy, barrier in kJ/mol
CC(N)(CO)/N=C(/N)C=S | C/C(N)=N/C(N)=C/[S-].C=[OH+] | +167 ± 9 | 183 ± 9
NC(CF)SNS | N=[SH+].NC([S-])CF | +219 ± 9 | 223 ± 9
C=CC(O/C=C/SC)C(N)=O | C/[S+]=C/C=O.C=C/C=C(\N)[O-] | +160 ± 9 | 161 ± 9
NCCNC#COCS | C=[SH+].NCCNC#C[O-] | +127 ± 9 | 153 ± 9
C[C@H](Cl)CN[C@@](C)(S)Cl | C/C(S)=[NH+]/CC(C)Cl.[Cl-] | -1 ± 3 | 80 ± 3
C=CC(N)O/C=C/O | C=CC=[NH2+].[O-]/C=C/O | +165 ± 9 | 190 ± 9